Easiest reactions found, calculated (electronic energies, gas phase; reactants and products apart; closed-shell steps only)

CCC(/C(C=N)=C/N)=C(/C)F

| product | barrier (kcal/mol) | reaction energy (kcal/mol) | kind |
|---|---|---|---|
| C=C(F)/C(CC)=C(/C=N)CN | 51.4 ± 0.8 | +15.9 ± 0.8 | [1,5] hydrogen shift |


CC(=O)N[C@@H](C)O[C@H](C)Cl

| product | barrier (kcal/mol) | reaction energy (kcal/mol) | kind |
|---|---|---|---|
| C/C(O)=N\[C@@H](C)O[C@H](C)Cl | 44.3 ± 0.7 | +12.3 ± 0.7 | [1,3] hydrogen shift |
| C/C=N/C(C)=O.CC(O)Cl | 59.6 ± 0.7 | +25.6 ± 0.7 |  |
| C=C(O)N[C@@H](C)O[C@H](C)Cl | 67.5 ± 0.7 | +25.5 ± 0.7 | [1,3] hydrogen shift |
| C.C[C@H](Cl)O[C@H](C)N=C=O | 87.6 ± 0.7 | +16.8 ± 0.7 | loss of methane |
| C.CC(=O)/N=C/OC(C)Cl | 102.0 ± 0.7 | +22.2 ± 0.7 | loss of methane |


B/C=C(\C)C=C.N#COC(=S)Br

| product | barrier (kcal/mol) | reaction energy (kcal/mol) | kind |
|---|---|---|---|
| C=C/C(C)=C/[BH2-]N=C=[O+]C(=S)Br | 2.3 ± 0.8 | -9.0 ± 0.8 | addition |
| C=C/C(C)=C/B/N=C\OC(=S)Br | 13.0 ± 0.8 | -57.5 ± 0.8 | addition |
| C=CC(=C)C1[BH2-][S+]1C(Br)OC#N | 13.7 ± 0.8 | -18.5 ± 0.8 |  |
| BC(C(=N)OC(=S)Br)C(C)=C=C | 38.3 ± 0.8 | -9.4 ± 0.8 | addition |


CB1[C@@H](C)CC[C@@H]1Cl

| product | barrier (kcal/mol) | reaction energy (kcal/mol) | kind |
|---|---|---|---|
| CB(Cl)[C@H]1CC[C@@H]1C | 37.6 ± 0.6 | -10.4 ± 0.6 |  |
| CBC(C)C/C=C/Cl | 49.6 ± 0.6 | +27.4 ± 0.6 |  |
| CBC(C)C/C=C\Cl | 52.1 ± 0.6 | +26.9 ± 0.6 |  |
| C/B=C(\Cl)CCCC | 54.9 ± 0.6 | +40.8 ± 0.6 |  |
| C/B=C(\C)CCCCl | 59.1 ± 0.6 | +39.3 ± 0.6 |  |
| CB1[C@@H](CCl)C[C@@H]1C | 79.8 ± 0.6 | +22.0 ± 0.6 |  |


C#COCC(F)(Br)CC=C

| product | barrier (kcal/mol) | reaction energy (kcal/mol) | kind |
|---|---|---|---|
| Br.C#CO/C=C(/F)CC=C | 55.8 ± 0.7 | +22.8 ± 0.7 | loss of hydrogen bromide |
| Br.C#CO/C=C(\F)CC=C | 57.0 ± 0.7 | +22.2 ± 0.7 | loss of hydrogen bromide |
| C#CO/C=C(/Br)CC=C.F | 67.2 ± 0.7 | +14.6 ± 0.7 | loss of hydrogen fluoride |


CCC/C(C)=C/O

| product | barrier (kcal/mol) | reaction energy (kcal/mol) | kind |
|---|---|---|---|
| C=C.C=C(C)CO | 63.2 ± 0.3 | +29.4 ± 0.3 | loss of ethylene |
| CCCC(C)C=O | 66.8 ± 0.3 | -7.2 ± 0.3 | [1,3] hydrogen shift |
| CCC/C=C(\C)O | 129.5 ± 0.3 | -2.2 ± 0.3 |  |


CC(C)(C)C1=CNCC1

| product | barrier (kcal/mol) | reaction energy (kcal/mol) | kind |
|---|---|---|---|
| CC(C)(C)C1C=[NH+][CH-]C1 | 60.6 ± 0.7 | +32.6 ± 0.6 | hydrogen shift |
| CC(C)(C)C1[C]NCC1 | 61.7 ± 0.6 | +27.4 ± 0.6 | [1,2] hydrogen shift |
| C=[NH+][CH-]C(=C)C(C)(C)C | 71.3 ± 2.1 | +42.0 ± 0.6 | ring opening |
| CC(C)(C)[C@@H]1[C@@H]2CN[C@@H]21 | 79.9 ± 0.6 | +41.0 ± 0.6 |  |
| C1=CNCC1.C=C(C)C | 111.7 ± 0.6 | +25.0 ± 0.6 |  |


C=C/C=C(\N=O)NS[SiH3]

| product | barrier (kcal/mol) | reaction energy (kcal/mol) | kind |
|---|---|---|---|
| C=C=C/C(=N\O)NS[SiH3] | 35.3 ± 0.7 | +1.9 ± 0.6 | [1,5] hydrogen shift |
| C=CCC(=N)N=O.[SiH2]=S | 42.7 ± 2.1 | +13.4 ± 0.6 |  |
| C=C/C=C(\[N-]O)N[S+]=[SiH2] | 44.3 ± 2.1 | +25.6 ± 2.1 | [1,6] hydrogen shift |
| N=C(/C=C\CS[SiH3])N=O | 52.4 ± 2.1 | -4.8 ± 2.1 | [1,5] shift of a group |


CN=C=C=C(OC)/C(F)=N\C

| product | barrier (kcal/mol) | reaction energy (kcal/mol) | kind |
|---|---|---|---|
| C=N/C(F)=C(\C=C=NC)OC | 36.3 ± 0.8 | -6.8 ± 0.8 | [1,5] hydrogen shift |
| C/N=C(/F)C(=O)C#CN(C)C | 80.2 ± 0.8 | -10.8 ± 0.8 | [1,5] shift of a group |


O/C(S)=C1/CN(OS)N1

| product | barrier (kcal/mol) | reaction energy (kcal/mol) | kind |
|---|---|---|---|
| OC(=S)C1CN(OS)N1 | 45.5 ± 0.7 | -15.2 ± 0.6 | [1,3] hydrogen shift |
| O=C=C1CN(OS)N1.S | 55.2 ± 0.7 | +26.6 ± 0.6 | loss of hydrogen sulfide |


CC(C)C(C)(O)C(=O)F

| product | barrier (kcal/mol) | reaction energy (kcal/mol) | kind |
|---|---|---|---|
| CC(=O)C(C)C.F.[C-]#[O+] | 44.5 ± 0.6 | +18.4 ± 0.6 |  |
| C=C(C(=O)F)C(C)C.O | 72.9 ± 0.6 | +15.0 ± 0.6 | loss of water |
| CC(C)C(C)(O)F.[C-]#[O+] | 76.3 ± 0.6 | +8.5 ± 0.6 | loss of carbon monoxide |
| CC(C)=C(C)C(=O)F.O | 76.5 ± 0.6 | +12.5 ± 0.6 | loss of water |
| CC(C)=C(C)O.O=CF | 81.5 ± 0.7 | +27.1 ± 0.6 |  |
| C.CC(C)C(=O)C(=O)F | 95.0 ± 0.7 | +16.1 ± 0.6 | loss of methane |
| CC(=O)C(=O)F.CCC | 96.0 ± 0.6 | +19.6 ± 0.6 |  |
| CC(C)[C@@]1(O)C[C@]1(O)F | 96.9 ± 0.6 | +34.6 ± 0.6 |  |


C=C(Cl)C(C)(C[SiH3])OC

| product | barrier (kcal/mol) | reaction energy (kcal/mol) | kind |
|---|---|---|---|
| C/C(Cl)=C(/C)C[SiH3].C=O | 44.9 ± 0.7 | +7.1 ± 0.6 | loss of formaldehyde |
| C/C(Cl)=C(\C)C[SiH3].C=O | 45.5 ± 0.7 | +6.6 ± 0.7 | loss of formaldehyde |
| C=[SiH2].CO/C(C)=C(/C)Cl | 62.0 ± 0.6 | +41.8 ± 0.6 |  |
| C=C(Cl)/C(C)=C\[SiH3].CO | 64.4 ± 0.6 | +15.5 ± 0.7 | loss of methanol |
| C=C(Cl)C(=C)C[SiH3].CO | 64.4 ± 0.6 | +15.5 ± 0.6 | loss of methanol |
| C=C(Cl)/C(C)=C/[SiH3].CO | 64.8 ± 0.6 | +16.1 ± 0.6 | loss of methanol |
| C=C(Cl)C(C)(C[SiH3])[OH+][CH2-] | 89.0 ± 0.6 | +83.2 ± 0.6 | [1,2] hydrogen shift |